Computed reactions and their energies (gas phase, no zero-point energy; products apart, ions in contact; closed-shell steps only)

Reactant: Nc1ccc(-c2cc([N+](=O)[O-])no2)cc1
Product: Nc1ccc(-c2cc(ON=O)no2)cc1
Reaction energy: -5 ± 1 kcal/mol

Reactant: Nc1ccc(-c2cc([N+](=O)[O-])no2)cc1
Product: N#C/C=C(\[O-])c1ccc(N)cc1.O=[N+]=O
Reaction energy: 22 ± 2 kcal/mol

Reactant: Nc1ccc(-c2cc([N+](=O)[O-])no2)cc1
Product: Nc1ccc(-c2cc(=[N+]=O)n([O-])o2)cc1
Reaction energy: 29 ± 1 kcal/mol

Reactant: CC(C)(C)c1cc(O)on1
Product: CC(C)(C)/C(C=C=O)=N/O
Reaction energy: 20 ± 1 kcal/mol

Reactant: CC(C)(C)c1cc(O)on1
Product: CC(C)(C)C1=NOC(=O)C1
Reaction energy: -5 ± 1 kcal/mol

Reactant: CC(C)(C)c1cc(O)on1
Product: CC(C)(C)C1=C=C(O)ON1
Reaction energy: 53 ± 1 kcal/mol

Reactant: OCc1cc(-c2ccccc2)no1
Product: O=CC1CC(c2ccccc2)=NO1
Reaction energy: 10 ± 1 kcal/mol

Reactant: OCc1cc(-c2ccccc2)no1
Product: C=O.c1ccc(-c2ccon2)cc1
Reaction energy: 21 ± 1 kcal/mol